Loss of hydrogen chloride, calculated barrier and reaction energy (gas phase, electronic energies; products apart; closed-shell steps only; ±3 kJ/mol)

(barrier, reaction energy; kJ/mol)
NC1(Cl)CCP1 → Cl.NC1=PCC1: 104, 50
CCC(Cl)(Cl)P/C=C/O → CC/C(Cl)=P/C=C/O.Cl: 190, 47
C=C(CC)C(Cl)CCC → C=C(/C=C/CC)CC.Cl: 213, 64
C=CC(Cl)C#CC → C=C=C=CC=C.Cl: 220, 87
CC[C@@]1(Cl)OC(=O)[C@@H]1C#N → C/C=C1\OC(=O)C1C#N.Cl: 247, 84
O=C(CO)C(=O)CCCl → C=CC(=O)C(=O)CO.Cl: 250, 73
CC(C)CC(=O)C(=O)CCCl → C=CC(=O)C(=O)CC(C)C.Cl: 251, 76
CC#CCC(C)CCl → C=C(C)CC#CC.Cl: 256, 77
C=C/N=C(\Br)C(C)CCl → C=C/N=C(\Br)C(=C)C.Cl: 260, 65
C=C(Cl)[SiH](Cl)OC → C=C(Cl)[SiH]1CO1.Cl: 346, 298